Calculated reaction energies (gas phase, electronic energies; products apart; closed-shell steps only)

Start: C=CC(C)COCC
→ C=CC(=C)C.CCO: ΔE +0.48 ± 0.01 eV  (loss of ethanol)
→ C=CC(C)C.CC=O: ΔE +0.15 ± 0.01 eV  (loss of acetaldehyde)
→ C[C@H]1[C@H](C)CO[C@@H]1C: ΔE -0.94 ± 0.01 eV

Start: CSCCC(C)C=C=N
→ C/[S+]=C/CC(C)/C=C/[NH-]: ΔE +1.82 ± 0.09 eV  ([1,5] hydrogen shift)
→ CSCCC(C)CC#N: ΔE -1.21 ± 0.03 eV
→ C.CSCC/C=C\C#N: ΔE -0.30 ± 0.03 eV  (loss of methane)